Lowest calculated barriers found (gas phase, no zero-point energy; products apart; machine-learned potential, ±0.03 eV)

{"reactant": "CC(C)OC(=O)CC(F)F", "reactions_ev": [{"product": "C=CC.O=C(O)CC(F)F", "barrier": 2.21, "reaction_energy": 0.85, "type": "loss of propene"}, {"product": "CC(C)OC(=O)/C=C/F.F", "barrier": 2.81, "reaction_energy": 0.87, "type": "loss of hydrogen fluoride"}, {"product": "CC(C)O/C(O)=C/C(F)F", "barrier": 3.14, "reaction_energy": 1.05, "type": "[1,3] hydrogen shift"}, {"product": "CC(C)O.O=C=CC(F)F", "barrier": 3.32, "reaction_energy": 1.85}]}


{"reactant": "CSCC(=O)OC(C)CS(C)(=O)=O", "reactions_ev": [{"product": "C=CCS(C)(=O)=O.CSCC(=O)O", "barrier": 2.36, "reaction_energy": 0.75}, {"product": "C=S(=O)(O)CC(C)OC(=O)CSC", "barrier": 2.78, "reaction_energy": 1.86, "type": "[1,3] hydrogen shift"}]}